[R]N1CC1: calculated barriers against R (electronic energies, gas phase; closed-shell steps only; lowest routes found)

R = 4-pyridyl: c1cc(N2CC2)ccn1 → C/C=N/c1ccncc1

barrier, reaction energy (kJ/mol)
- 2-thienyl  204 ± 9  -92 ± 2
- 2-furyl  205 ± 9  -96 ± 2
- mercapto  213 ± 9  -98 ± 1
- vinyl  224 ± 9  -89 ± 1
- 4-pyridyl  231 ± 9  -80 ± 3
- acetoxy  233 ± 9  -97 ± 2
- methoxymethyl  251 ± 9  -81 ± 2